Lowest calculated barriers found (electronic energies, gas phase; products apart; closed-shell steps only)

CC1=C(C)C2(CC2)C(O)NC1
- C/C(CN)=C(\C)C1(C=O)CC1: reaction energy 11.7 ± 0.8 kcal/mol   barrier 39.6 ± 0.8 kcal/mol
- CCC1=C(C)C(C)=CNC1O: reaction energy -16.9 ± 0.8 kcal/mol   barrier 67.6 ± 0.8 kcal/mol
- CC[C@@]12C(C)=C(C)CN1[C@H]2O: reaction energy 1.9 ± 0.8 kcal/mol   barrier 78.3 ± 0.8 kcal/mol


CN=C=C=C=CO
- C/N=C\C#CC=O: reaction energy -19.4 ± 0.5 kcal/mol   barrier 46.6 ± 0.5 kcal/mol
- CN=C=C=CC=O: reaction energy -17.7 ± 0.5 kcal/mol   barrier 51.3 ± 0.7 kcal/mol
- C[N+]#CC=C=C[O-]: reaction energy 13.2 ± 0.5 kcal/mol   barrier 53.4 ± 2.1 kcal/mol
- CN=C=C=C1CO1: reaction energy 10.6 ± 0.5 kcal/mol   barrier 66.3 ± 0.5 kcal/mol


C/C(S)=C(/C)N=O
- CC(=S)/C(C)=N/O: reaction energy -15.3 ± 0.5 kcal/mol   barrier 56.0 ± 0.5 kcal/mol
- CC1=NOCC1S: reaction energy -18.3 ± 0.5 kcal/mol   barrier 62.5 ± 0.5 kcal/mol
- C.CC(=C=S)N=O: reaction energy 24.8 ± 0.5 kcal/mol   barrier 100.1 ± 0.5 kcal/mol